Computed barriers and reaction energies (gas phase, electronic energies; products apart; from a machine-learned potential, ±0.6 kcal/mol)

C[C:1]1([CH2:2][F:3])[C@H](N)[C@H:4]1[NH2:5]>>C[C:1](C(N)[CH:4]=[NH:5])=[CH2:2].[FH:3]
broken C1-C4, C2-F3, N5-H6; formed F3-H6
Ea = 43 kcal/mol; ΔE 1 kcal/mol

CC1(CF)[C@H:1](N)[C@H:2]1[NH2:3]>>CC(CF)([CH2:1]N)[CH:2]=[NH:3]
broken C1-C2, N3-H4; formed C1-H4
Ea = 55 kcal/mol; ΔE -10 kcal/mol

N[C@H]1[C:2](CF)([CH3:1])[C@@H:3]1N>>NC([C:2](CF)=[CH2:1])[CH2:3]N
broken C1-H4, C2-C3; formed C3-H4
Ea = 60 kcal/mol; ΔE -3 kcal/mol

C[C:1]1(CF)[C@H:2](N)[C@H:3]1N>>C/[C:1](CF)=[C:3](\N)[CH2:2]N
broken C1-C2, C3-H4; formed C2-H4
Ea = 68 kcal/mol; ΔE -11 kcal/mol